Calculated reaction path (gas phase, no zero-point energy; from a machine-learned potential, ±0.03 eV)

CN[C@@]1(C)[C@H](C)N=C(N)N1N → CNC1(C)C(C)N=C([NH-])[NH+]1N ([1,3] hydrogen shift)

26
reactant, positions in Å
C -1.40 2.08 1.19
N -0.27 1.70 0.34
C -0.25 0.36 -0.14
C -1.58 -0.03 -0.77
C 0.93 0.13 -1.10
C 0.67 0.42 -2.56
N 1.34 -1.27 -0.88
C 0.87 -1.61 0.25
N 1.19 -2.77 0.91
N 0.01 -0.71 0.93
N 0.57 -0.20 2.14
H -1.59 1.37 2.00
H -1.18 3.05 1.63
H -2.30 2.18 0.59
H 0.59 1.87 0.85
H -1.50 -1.02 -1.21
H -1.86 0.68 -1.55
H -2.36 -0.06 -0.01
H 1.76 0.78 -0.77
H 1.59 0.28 -3.13
H 0.33 1.44 -2.69
H -0.08 -0.26 -2.96
H 0.42 -3.19 1.41
H 1.69 -3.42 0.33
H 1.56 -0.42 2.18
H 0.13 -0.69 2.91

26
transition state, 2.30 eV above the reactant
C -1.60 1.79 1.24
N -0.46 1.61 0.36
C -0.24 0.29 -0.12
C -1.46 -0.29 -0.79
C 1.04 0.21 -1.02
C 0.82 0.66 -2.45
N 1.49 -1.19 -0.95
C 0.98 -1.68 0.12
N 0.71 -2.80 0.78
N 0.19 -0.72 0.96
N 1.03 -0.09 1.95
H -1.63 1.07 2.06
H -1.56 2.79 1.66
H -2.53 1.71 0.68
H 0.38 1.92 0.83
H -1.22 -1.25 -1.25
H -1.82 0.38 -1.56
H -2.26 -0.45 -0.07
H 1.79 0.87 -0.56
H 1.77 0.65 -2.98
H 0.40 1.66 -2.47
H 0.14 -0.03 -2.96
H -0.19 -1.89 1.29
H 0.99 -3.68 0.36
H 1.92 -0.57 1.93
H 0.61 -0.30 2.85

26
product, 1.18 eV relative to the reactant
C -1.48 1.82 1.31
N -0.38 1.57 0.40
C -0.24 0.26 -0.13
C -1.52 -0.26 -0.75
C 0.97 0.16 -1.09
C 0.67 0.63 -2.50
N 1.41 -1.22 -1.06
C 1.09 -1.77 0.07
N 1.28 -2.84 0.77
N 0.17 -0.80 0.89
N 0.95 -0.30 1.98
H -1.55 1.10 2.15
H -1.37 2.81 1.73
H -2.43 1.79 0.77
H 0.50 1.86 0.80
H -1.33 -1.21 -1.24
H -1.88 0.45 -1.49
H -2.30 -0.40 -0.00
H 1.75 0.82 -0.67
H 1.59 0.61 -3.08
H 0.28 1.64 -2.50
H -0.04 -0.04 -2.99
H -0.62 -1.37 1.22
H 1.95 -3.44 0.30
H 1.48 -1.12 2.28
H 0.32 -0.05 2.74

Changing bonds at start, saddle and product (Å; atoms numbered as listed): N9–H23 1.01, 1.39, 2.45; N10–H23 2.56, 1.28, 1.02